Easiest reactions found, calculated (gas phase, electronic energies; reactants and products apart; ±3 kJ/mol)

product, barrier, reaction energy (kJ/mol)

Start: BO.CC(=O)OC(=O)CBr
CC=O.O=C(CBr)OBO	36	-138
O=C(CBr)OC(=O)CBO.[H][H]	190	1


Start: BO.CC(=O)OC(=O)CCN
CC=O.NCCC(=O)OBO	38	-135
CC(OBO)OC(=O)CCN	63	-200  (addition)
CC(=O)OBO.NCCC=O	105	-144
BOC(=O)OC(C)=O.CCN	351	30
BOC(=O)OC(=O)CCN.C	362	20


Start: CC(=O)OC(C)=O.NO
CC(=O)NO.CC(=O)O	48	-56